Lowest calculated barriers found (gas phase, electronic energies; relative to separate molecules; machine-learned potential, ±4 kJ/mol)

**CC(=[OH+])C1[BH2-]C1.FC1=C[C@@H]2S[C@H]12**
1. BC[C@H](C(C)=O)[C@@]1(F)C[C@@H]2S[C@@H]21; activation energy 90 kJ/mol; ΔE -196 kJ/mol
2. BC[C@H](C(C)=O)[C@H]1[C@H](F)[C@H]2S[C@H]21; activation energy 168 kJ/mol; ΔE -177 kJ/mol